Calculated start, saddle point and product (gas phase, electronic energies; machine-learned potential, ±3 kJ/mol)

CC(=O)N[C@H]1O[C@@H]1S(C)(=O)=O → CC(=O)/N=C\C(O)S(C)(=O)=O

20
reactant, positions in Å
C 0.8 1.0 -0.4
O 1.2 1.9 0.7
C 0.0 1.0 0.8
S 0.2 1.8 -1.9
C -0.5 0.4 -2.7
O -0.8 2.7 -1.5
O 1.4 2.2 -2.7
N 0.1 -0.0 1.7
C -0.1 -1.3 1.3
C 0.0 -2.4 2.4
O -0.3 -1.6 0.2
H 1.5 0.2 -0.6
H -0.9 1.6 0.8
H -1.0 0.8 -3.6
H 0.2 -0.3 -3.0
H -1.3 -0.0 -2.0
H 0.2 0.2 2.7
H 0.8 -3.0 2.2
H 0.2 -1.9 3.4
H -0.9 -2.9 2.5

20
transition state, 245 kJ/mol above the reactant
C 0.6 0.8 -0.3
O 0.9 1.7 0.8
C -0.4 0.8 0.7
S 0.4 1.7 -1.8
C -0.4 0.5 -2.8
O -0.6 2.8 -1.5
O 1.7 2.0 -2.4
N -0.2 -0.0 1.8
C -0.4 -1.3 1.5
C 0.1 -2.3 2.5
O -0.9 -1.7 0.4
H 1.2 -0.1 -0.4
H -1.3 1.5 0.6
H -0.7 1.0 -3.7
H 0.3 -0.3 -3.0
H -1.3 0.1 -2.3
H 1.0 0.9 1.7
H 1.0 -2.9 2.1
H 0.4 -1.8 3.5
H -0.7 -3.0 2.7

20
product, -30 kJ/mol relative to the reactant
C 0.7 0.9 0.2
O 1.6 1.8 0.9
C -0.6 0.8 1.0
S 0.4 1.6 -1.4
C 0.0 0.3 -2.4
O -0.8 2.5 -1.3
O 1.7 2.2 -1.8
N -1.2 -0.2 1.4
C -0.8 -1.5 1.0
C -0.5 -2.4 2.1
O -0.7 -1.8 -0.2
H 1.2 -0.1 0.1
H -1.0 1.8 1.3
H -0.2 0.7 -3.4
H 0.9 -0.4 -2.5
H -0.8 -0.3 -2.0
H 2.2 2.1 0.3
H -0.1 -3.4 1.7
H 0.2 -1.9 2.8
H -1.4 -2.6 2.7

Changing bonds at start, saddle and product (Å; atoms numbered as listed): O2–C3 1.43, 1.58, 2.35; N8–H17 1.00, 1.48, 4.27; O2–H17 2.80, 1.15, 0.97